Substituent effects on [R]CC(=O)F with methoxymethyl cation (addition), calculated (electronic energies, gas phase; relative to the pair in contact; lowest routes found; from a machine-learned potential, ±3 kJ/mol)

R = trifluoromethoxy: C=[O+]C.O=C(F)COC(F)(F)F → C=[O+]COC(F)COC(F)(F)F

| R | barrier (kJ/mol) | reaction energy (kJ/mol) |
|---|---|---|
| dimethylamino | 121 | +55 |
| H | 151 | +56 |
| acetoxy | 152 | +49 |
| trifluoromethoxy | 130 | +36 |
| mercapto | 145 | +53 |
| aminomethyl | 157 | +35 |